Calculated reactions, lowest barriers found (gas phase, no zero-point energy; reactants and products apart; closed-shell steps only; machine-learned potential)

From COC(=O)CC(=N)O
→ COC(=O)CC(N)=O: barrier 1.47 ± 0.02 eV   energy change -0.56 ± 0.02 eV  ([1,3] hydrogen shift)
→ COC(=O)/C=C(\N)O: barrier 2.76 ± 0.02 eV   energy change -0.06 ± 0.02 eV  ([1,3] hydrogen shift)
→ COC(=O)CC#N.O: barrier 2.81 ± 0.02 eV   energy change 0.53 ± 0.02 eV  (loss of water)
→ CO/C(O)=C/C(=N)O: barrier 3.13 ± 0.02 eV   energy change 0.56 ± 0.02 eV  ([1,3] hydrogen shift)


From C1CS[C@H]2CC[C@H]2C1
→ SCCCC1C=CC1: barrier 3.31 ± 0.03 eV   energy change 0.97 ± 0.02 eV
→ C=C1SCCCC1C: barrier 3.98 ± 0.09 eV   energy change -0.39 ± 0.02 eV


From C=C(F)SC1=CC1
→ C=C=CCC(F)=S: barrier 1.75 ± 0.02 eV   energy change -1.25 ± 0.02 eV
→ FC1=[S+][C-]2CC2C1: barrier 2.13 ± 0.02 eV   energy change 0.57 ± 0.02 eV  (ring closure (ring of 5))
→ C[C-](F)[S+]=C1C=C1: barrier 2.25 ± 0.02 eV   energy change 1.83 ± 0.03 eV  ([1,5] hydrogen shift)
→ C=CF.S=C1C=C1: barrier 3.00 ± 0.02 eV   energy change 0.53 ± 0.02 eV
→ C#CSC1=CC1.F: barrier 3.23 ± 0.02 eV   energy change 1.16 ± 0.02 eV  (loss of hydrogen fluoride)


From CC/C(=N/C)C1=NS1
→ C=NC1(CC)SC1=N: barrier 0.86 ± 0.02 eV   energy change -0.81 ± 0.02 eV
→ CC/C(C#[N+][S-])=N/C: barrier 1.14 ± 0.02 eV   energy change -0.55 ± 0.02 eV  (ring opening)
→ C=NC(=C=NS)CC: barrier 1.68 ± 0.03 eV   energy change 0.15 ± 0.02 eV
→ C/C=C(\NC)C1=NS1: barrier 3.01 ± 0.02 eV   energy change -0.02 ± 0.02 eV  ([1,3] hydrogen shift)


From C[C@]1(O)CC[C@@H]2COC[C@H]1C2
→ C=C1CC[C@@H]2COC[C@H]1C2.O: barrier 3.10 ± 0.02 eV   energy change 0.82 ± 0.02 eV  (loss of water)
→ CC1=CC[C@@H]2COC[C@H]1C2.O: barrier 3.27 ± 0.02 eV   energy change 0.54 ± 0.02 eV  (loss of water)
→ CC[C@@H]1COC[C@H](C(C)=O)C1: barrier 3.70 ± 0.02 eV   energy change 0.24 ± 0.02 eV
→ C.O=C1CC[C@@H]2COC[C@H]1C2: barrier 3.78 ± 0.02 eV   energy change 0.45 ± 0.02 eV  (loss of methane)
→ CC(=O)CCC1CCCOC1: barrier 4.03 ± 0.02 eV   energy change 0.27 ± 0.02 eV
→ C[C@H]1C[C@@H](C=O)CC[C@]1(C)O: barrier 4.17 ± 0.09 eV   energy change -0.09 ± 0.02 eV


From CCC1=NC1Br.FSC1=CC1Br
→ CC[C@]1([C@]2(SF)C=C2Br)N[C@@H]1Br: barrier 1.12 ± 0.04 eV   energy change -0.89 ± 0.04 eV  (addition)
→ CC[C@H]1[C@@H](Br)N1[C@]1(SF)C=C1Br: barrier 1.36 ± 0.04 eV   energy change -0.70 ± 0.04 eV  (addition)


From CO/C=C(\C)N=O
→ COC1ON=C1C: barrier 1.14 ± 0.02 eV   energy change 0.00 ± 0.02 eV  (ring closure (ring of 4))
→ CC(=[N+]=O)C(C)[O-]: barrier 3.02 ± 0.09 eV   energy change 1.76 ± 0.09 eV  ([1,2] shift of a group)


From C=C1CCC1(Br)C(C)(C)S
→ CC1(C)S[C@]2(C)CC[C@]12Br: barrier 2.13 ± 0.09 eV   energy change -0.45 ± 0.03 eV
→ CC(C)=S.CC1=C(Br)CC1: barrier 2.35 ± 0.03 eV   energy change 0.89 ± 0.03 eV
→ C=C1CCC1Br.CC(C)=S: barrier 3.42 ± 0.03 eV   energy change 0.96 ± 0.03 eV
→ C#CC(Br)(CC)C(C)(C)S: barrier 3.62 ± 0.09 eV   energy change 0.49 ± 0.03 eV


From C=C(C)N(C)C1C=C(C)N1
→ C/N=C(\C)CC1(C)C=CN1: barrier 1.92 ± 0.03 eV   energy change -0.22 ± 0.03 eV  ([3,3] sigmatropic shift)
→ C=NC(=C)C.CC1C=CN1: barrier 2.66 ± 0.03 eV   energy change 1.03 ± 0.03 eV
→ C=C(C)N(C)C1C=C([CH2-])[NH2+]1: barrier 3.22 ± 0.03 eV   energy change 1.87 ± 0.03 eV  ([1,3] hydrogen shift)


From C/N=N\C(=N)O.CC#CC1CS1
→ C/C=C(/NC(=O)/N=N\C)C1CS1: barrier 1.13 ± 0.04 eV   energy change -1.99 ± 0.04 eV  (addition)


From C=C(C)C1NOCNO1
→ C=C(C)/C=[NH+]/OCN[O-]: barrier 2.03 ± 0.09 eV   energy change 1.91 ± 0.09 eV  (ring opening)
→ C=C(C)C(=N)ONCO: barrier 2.52 ± 0.09 eV   energy change -1.70 ± 0.03 eV
→ C=C(C)/C=N\OCNO: barrier 2.78 ± 0.03 eV   energy change -0.02 ± 0.03 eV
→ C=C(C)[C@H]1NO[C@@H](N)O1: barrier 3.00 ± 0.03 eV   energy change -1.81 ± 0.03 eV


From C=c1cnc(=C=C=C=O)[nH]1
→ C=C1C=NC(C2=CC2=O)=N1: barrier 2.26 ± 0.09 eV   energy change -0.16 ± 0.03 eV
→ O=C=C=C1C[C@]23C=N[C@@]12N3: barrier 4.19 ± 0.09 eV   energy change 3.20 ± 0.03 eV